Calculated reactions, lowest barriers found (electronic energies, gas phase; reactants and products apart; closed-shell steps only; machine-learned potential, ±0.7 kcal/mol)

# C=C(Cl)C(C)=S.CC(=O)F

| product | barrier (kcal/mol) | reaction energy (kcal/mol) | kind |
|---|---|---|---|
| CC1=C(Cl)COC(C)(F)S1 | 20 | -12 | [4+2] cycloaddition |
| CC1=C(Cl)CC(C)(F)OS1 | 28 | -7 | [4+2] cycloaddition |
| C=C(F)OC(C)(S)C(=C)Cl | 39 | 17 | addition |
| C/C(S)=C(\Cl)CCC(=O)F | 41 | -22 | addition |
| CC(=O)C(Cl)(CF)C(C)=S | 46 | -5 |  |
| C=C(F)OCC(Cl)C(C)=S | 50 | 13 | addition |

# C=C1CC(F)N=C1C

| product | barrier (kcal/mol) | reaction energy (kcal/mol) | kind |
|---|---|---|---|
| C=C1C=CN=C1C.F | 57 | 13 | loss of hydrogen fluoride |
| CC1=C(C)N=C(F)C1 | 74 | -3 | [1,5] hydrogen shift |
| CC1=C(CF)CC=N1 | 74 | 5 | [1,5] shift of a group |

# C1=NC12NCO2.O=C(F)c1nccs1

| product | barrier (kcal/mol) | reaction energy (kcal/mol) | kind |
|---|---|---|---|
| O=C(F)[C@]12N=C[C@H](S1)[C@@H]1N2[C@@]12NCO2 | 30 | 4 | [4+2] cycloaddition |
| O=C(F)[C@]12N=C[C@H](S1)N1[C@H]2[C@]12NCO2 | 31 | 0 | [4+2] cycloaddition |